Isomers, calculated energies in kJ/mol (electronic energies, gas phase; best shapes found; from a machine-learned potential, ±3 kJ/mol)

| isomer | energy |
|---|---|
| CN1CCCCC1(C)N | 0 |
| CCCCN(C)C(C)=N | 26 |
| CNCCCCC(C)=N | 55 |
| CNCCC/C=C(\C)N | 71 |
| CN1CCC[CH-]C1(C)[NH3+] | 335 |